Loss of ketene: 11 computed examples (electronic energies, gas phase; products apart; closed-shell steps only; from a machine-learned potential)

barrier, reaction energy in kcal/mol
- CC(=O)SN → C=C=O.NS: 74.0 ± 0.4, 37.6 ± 0.3
- N#CSCC=O → C=C=O.N=C=S: 63.4 ± 0.4, 10.9 ± 0.4
- C#CC1(C(=C)O)CC1 → C=C=C1CC1.C=C=O: 55.5 ± 0.3, 25.7 ± 0.3
- C=C(O)c1ccccn1 → C=C=O.c1ccncc1: 98.3 ± 0.6, 24.4 ± 0.6
- [BH3-]/[NH+]=C(/C)CC(C)=O → C=C=O.[BH3-][NH2+]C(=C)C: 64.6 ± 0.6, 38.6 ± 0.6
- CCBCC(=O)F → C=C=O.CCBF: 11.4 ± 0.5, -1.2 ± 0.5
- C=COC(N=S)OC(=C)C → C=C(C)O/C=N/S.C=C=O: 32.6 ± 2.1, -12.1 ± 2.1
- CC(=O)[C@@H](C)[C@H](C)N(C)O → C=C=O.CCC(C)N(C)O: 96.8 ± 0.7, 30.5 ± 0.7
- C#CO[C@@]1(C)N[C@H]1C → C=C=O.CC1=NC1C: 24.8 ± 0.6, -11.4 ± 0.6
- C#CO[C@@]1(C)N[C@H]1C → C=C1NC1C.C=C=O: 41.2 ± 0.6, -3.8 ± 0.6
- C#COCC(F)N(C)C=C → C=C=O.C=CN(C)C(=C)F: 39.1 ± 0.7, -20.8 ± 0.7